Computed reactions and their energies (gas phase, electronic energies; products apart; ±0.3 kcal/mol)

{
 "reactant": "NC1N=C1O",
 "reactions_kcal_mol": [
  {
   "product": "N=CC(=N)O",
   "reaction_energy": -33.3
  },
  {
   "product": "N#CC=N.O",
   "reaction_energy": -16.6,
   "type": "loss of water"
  },
  {
   "product": "C=N.N#CO",
   "reaction_energy": 2.2
  },
  {
   "product": "N=C(O)[C]N",
   "reaction_energy": 1.6
  },
  {
   "product": "N=C([O-])C=[NH2+]",
   "reaction_energy": -13.5
  }
 ]
}